Computed reactions and their energies (gas phase, electronic energies; relative to separate molecules; ±0.9 kcal/mol)

Start: C#N.Fc1ccc(/C=C/CCl)cc1

| product | reaction energy (kcal/mol) | kind |
|---|---|---|
| C=NC(/C=C\Cl)c1ccc(F)cc1 | 1.5 | addition |
| F[C@]12C=C[C@](/C=C/CCl)(C=C1)C=N2 | 24.1 | [4+2] cycloaddition |
| N#CC(/C=C1/C=CC(F)=CC1)CCl | 5.3 | addition |
| N#CC(/C=C1\C=CC(F)=CC1)CCl | 5.9 | addition |